Calculated reactions, lowest barriers found (gas phase, electronic energies; products apart; from a machine-learned potential)

C=C1CC[C@H](Cl)[C@@H]1Br
- ClC1C=C(CBr)CC1: reaction energy -17 ± 2 kJ/mol, activation energy 189 ± 9 kJ/mol  ([1,3] shift of a group)
- C=C1CC=CC1Br.Cl: reaction energy +65 ± 2 kJ/mol, activation energy 249 ± 2 kJ/mol  (loss of hydrogen chloride)
- C=C1C[C@H](Cl)C[C@@H]1Br: reaction energy -3 ± 2 kJ/mol, activation energy 319 ± 2 kJ/mol